[R]C1CN1 with hydrogen fluoride: computed barriers against R (electronic energies, gas phase; relative to separate molecules; lowest routes found; ±1.8 kJ/mol)

R = fluoro: F.FC1CN1 → NC(F)CF

| R | barrier relative to R = H (kJ/mol) | reaction energy (kJ/mol) |
|---|---|---|
| H | 0 | -106 |
| carboxymethyl | 9 | -104 |
| cyano | 26 | -98 |
| fluoro | 2 | -129 |
| amino | 2 | -108 |
| chloromethyl | 0 | -100 |
| dimethylamino | -3 | -95 |
| cyclopropyl | -1 | -99 |
(R = H: 191 kJ/mol)